Calculated relative energies of isomers, kcal/mol (gas phase, electronic energies; best shapes found)

isomer,energy
CC1=CCC(=O)N1S,0.0
C/C=C(/C)N1SC1=O,33.0 ± 0.6
C/C=C(/C)C(=O)N=S,39.3 ± 2.1

isomer,energy
CCNC1=NNC(C)CC1,0.0
CC/N=C1\CCC(C)NN1,7.8 ± 0.7
CCNC1=CCC(C)NN1,15.0 ± 0.7
CCN[C@]12CC[C@@H](C)N1N2,18.8 ± 0.7

isomer,energy
O=C1OCNO1,0.0
O=CNOC=O,4.0 ± 0.4
O=C1OC[NH+]1[O-],47.1 ± 0.4

isomer,energy
C[C@H]1CSC2=C(S)OCC[C@@H]21,0.0
CC(C)C1=C(S)C(=S)OCC1,6.5 ± 0.8
CC(C)C1CCOC(=S)C1=S,11.9 ± 0.8
C=CC(C(=S)C(=O)S)C(C)C,15.4 ± 0.8
C=CC(C(=S)C(O)=S)C(C)C,16.3 ± 0.8
CC(C)[C@H]1CCO[C@@]12SC2=S,17.2 ± 0.8
CC(C)C(CC=O)C(=S)C=S,22.3 ± 0.8
C=COC(=S)/C(S)=C/C(C)C,25.4 ± 0.8
CC(C)C(CC=O)C(S)=C=S,26.0 ± 0.8